Isomers, calculated energies in kJ/mol (gas phase, electronic energies; best shapes found; ±3 kJ/mol)

| isomer | energy |
|---|---|
| C[C@@H]1CCC[C@H]1C=C=N | 0 |
| C[C@@H]1CCC[C@H]1C#CN | 48 |
| C=CCCCC=C=CN | 116 |

| isomer | energy |
|---|---|
| CCC1=CNN=CO1 | 0 |
| CCC1C=NN=CO1 | 1 |
| CCC1=CN=NC1O | 4 |
| C/C=C1/CN=NC1O | 11 |
| C=N/N=C\C(=O)CC | 25 |
| CCC12CN1N=CO2 | 45 |
| CC[C@@]12CN=N[C@@H]1O2 | 58 |

| isomer | energy |
|---|---|
| CC(=S)OC(C)(C)C | 0 |
| CC(=S)CC(C)(C)O | 11 |
| CC1(C)CC(C)(S)O1 | 43 |

| isomer | energy |
|---|---|
| CCN1CC(NC)=NC(S)=N1 | 0 |
| CCC1(NC)C=NN=C(S)N1 | 36 |
| C=N/N=C(S)\N=C(/CC)NC | 49 |
| CCC1(NC)CN=NC(=S)N1 | 53 |
| CCC1(NC)CN=NC(S)=N1 | 87 |
| CNC12CC[NH+](C1)N=C(S)[N-]2 | 101 |

| isomer | energy |
|---|---|
| C=C/C=N\C(=C)C | 0 |
| CC(C)=NC1C=C1 | 133 |
| C=C(C)N1[C@@H]2C[C@@H]21 | 176 |

| isomer | energy |
|---|---|
| CC1=NCC[C@H]([C@@H](O)CO)S1 | 0 |
| C/C=N/CCC(=S)C(O)CO | 69 |
| C=N[C@@H](C)S[C@@H]1COC[C@@H]1O | 96 |
| C/C=N\CCC(=S)C(O)CO | 100 |
| C=N[C@@H](C)SC(=C)[C@@H](O)CO | 120 |